C=C/C=C\Cl with 6 partners: lowest computed barriers found (electronic energies, gas phase; relative to separate molecules; ±0.6 kcal/mol)

barrier and reaction energy in kcal/mol
formonitrile oxide → Cl/C=C\C1C=NOC1   13.0   -40.2
isoprene → CC1=CCCC(/C=C\Cl)C1   23.0   -40.8
hydrogen cyanide → ClC1C=CCC=N1   33.5   -23.8
pyrrole → Cl[C@H]1C=CC[C@H]2NC=C[C@@H]12   35.1   -16.0
imidazole → Cl[C@H]1C=CC[C@@H]2NC=N[C@H]12   35.1   -22.5
hydrogen chloride → CC(Cl)/C=C\Cl   36.7   -16.2